Calculated barriers for different R in [R]C(CO)CC(C)(C)C (loss of formaldehyde) (gas phase, no zero-point energy; products apart; closed-shell steps only; lowest routes found; machine-learned potential)

R = carbamoyl: CC(C)(C)CC(CO)C(N)=O → C=O.CC(C)(C)CCC(N)=O

| R | barrier (kcal/mol) | reaction energy (kcal/mol) |
|---|---|---|
| H | 92.3 ± 0.3 | +18.0 ± 0.3 |
| carbamoyl | 92.2 ± 0.8 | +20.9 ± 0.8 |
| bromo | 97.1 ± 0.6 | +20.3 ± 0.6 |
| 2-furyl | 93.8 ± 0.5 | +19.4 ± 0.5 |
| propargyl | 93.0 ± 0.4 | +18.2 ± 0.4 |
| dihydroxyboryl | 88.7 ± 0.8 | +17.1 ± 0.8 |